Calculated reaction energies (electronic energies, gas phase; products apart; closed-shell steps only; ±0.6 kcal/mol)

# COCOCC(C)=N
1. C=C(C)N.COC=O; ΔE = -8.4 kcal/mol
2. COCO/C=C(\C)N; ΔE = +7.8 kcal/mol  ([1,3] hydrogen shift)
3. CC(=N)C=O.COC; ΔE = +12.6 kcal/mol
4. C=O.COCC(C)=N; ΔE = +17.0 kcal/mol  (loss of formaldehyde)
5. CO[C@@H]1OC[C@]1(C)N; ΔE = +2.2 kcal/mol
6. CC#N.COCOC; ΔE = +7.3 kcal/mol
7. C.COCOCC#N; ΔE = +8.0 kcal/mol  (loss of methane)